Isomers, calculated energies in kcal/mol (electronic energies, gas phase; best shapes found; from a machine-learned potential, ±0.7 kcal/mol)

CC/C(C)=C/C(=C/O)N=O < C/C=C(C)/C=C(/CO)N=O < CCC(C)=C=C(CO)N=O
0.0, 6.9, 19.6